[R]C=CC#N with hydrogen chloride (addition): calculated barriers for 11 substituents R (gas phase, electronic energies; relative to separate molecules; lowest routes found; ±0.6 kcal/mol)

R = 4-aminophenyl: Cl.N#C/C=C/c1ccc(N)cc1 → N=C(Cl)/C=C/c1ccc(N)cc1

| R | barrier relative to R = H (kcal/mol) | reaction energy (kcal/mol) |
|---|---|---|
| dimethylamino | -14.4 | -5.0 |
| methylthio | -5.7 | -5.8 |
| 4-aminophenyl | -3.4 | -3.7 |
| cyclobutyl | -2.2 | -5.1 |
| oxiranyl | -2.0 | -5.2 |
| acetoxy | -0.8 | -2.4 |
| chloro | -0.5 | -6.1 |
| dimethylphosphino | -0.3 | -4.8 |
| cyclopropyl | -0.3 | -2.0 |
| H | 0.0 | -5.5 |
| fluoromethyl | 2.0 | -4.7 |
(R = H: 35.8 kcal/mol)